Calculated reactions (gas phase, electronic energies; relative to separate molecules; products apart, ions in contact; closed-shell steps only; from a machine-learned potential)

C=C(/C=C1/[O+]=CC=[CH:1]1)[BH3-:2]>>C=C(/C=C1/OC=C[CH2:1]1)[BH2:2]
broken B2-H3; formed C1-H3
ΔE = -96 ± 3 kJ/mol, barrier 82 ± 3 kJ/mol

CCC(CC)[C:1](C(=[O:3])[SH:4])=[O:2]>>CCC(CC)[C:1]1([OH:2])C(=[S:4])[O:3]1
broken S4-H5; formed C1-O3, O2-H5
ΔE = 114 ± 3 kJ/mol, barrier 128 ± 3 kJ/mol

CCC(CC)[C:1](C(=O)[SH:3])=[O:2]>>CCC(CC)[C:1]1([OH:2])C(=O)[S:3]1
broken S3-H4; formed C1-S3, O2-H4
ΔE = 71 ± 3 kJ/mol, barrier 130 ± 3 kJ/mol

CC[CH:1](CC)C(C(=O)S)=[O:2]>>CC[C:1](CC)=C(C(=O)S)[OH:2]
broken C1-H3; formed O2-H3
ΔE = 27 ± 3 kJ/mol, barrier 315 ± 3 kJ/mol

C=C=[C:1]=C1[C@@H](C)SC[C@H:3]([CH3:4])[O:2]1>>C=C=[CH:1]C(C(C)SC[CH:3]=[CH2:4])=[O:2]
broken O2-C3, C4-H5; formed C1-H5
ΔE = -29 ± 3 kJ/mol, barrier 215 ± 3 kJ/mol

C=C=[C:1]=C1[C@@H](C)S[CH2:4][C@H:3](C)[O:2]1>>C=C=[CH:1]C(C(C)S/[CH:4]=[CH:3]/C)=[O:2]
broken O2-C3, C4-H5; formed C1-H5
ΔE = -36 ± 3 kJ/mol, barrier 219 ± 3 kJ/mol

C=C=[C:1]=C1[C@@H](C)S[CH2:4][C@H:3](C)[O:2]1>>C=C=[CH:1]C(C(C)S/[CH:4]=[CH:3]\C)=[O:2]
broken O2-C3, C4-H5; formed C1-H5
ΔE = -37 ± 3 kJ/mol, barrier 233 ± 3 kJ/mol

C=[C:1]=C=[C:2]1O[C@@H](C)CS[C@@H:3]1[CH3:4]>>C=[CH:1]C#[C:2]OC(C)CS[CH:3]=[CH2:4]
broken C2-C3, C4-H5; formed C1-H5
ΔE = 96 ± 3 kJ/mol, barrier 250 ± 3 kJ/mol

C=C=C=C1[C@@H](C)SC[C@H:2]([CH3:3])[O:1]1>>C=C=C=C(C(C)SC[CH:2]=[CH2:3])[OH:1]
broken O1-C2, C3-H4; formed O1-H4
ΔE = 53 ± 3 kJ/mol, barrier 259 ± 3 kJ/mol

C=C=[C:1]=[C:2]1O[C@@H](C)CS[C@@H]1[CH3:3]>>C=C=[C:1]1[C@H:2]2O[C@@H](C)CS[C@@H]2[CH2:3]1
broken C3-H4; formed C1-C3, C2-H4
ΔE = 28 ± 3 kJ/mol, barrier 348 ± 9 kJ/mol

C[C:3]#[C:4]PCN.O/[CH:2]=C(/Br)C#[CH:1]>>C[C:3]1=[C:4](PCN)[CH:2](O)C(Br)=C=[CH:1]1
formed C1-C3, C2-C4
ΔE = -93 ± 4 kJ/mol, barrier 133 ± 4 kJ/mol

CC(C)=C(Cl)[BH2-:1][NH+:3]1P(C)CC[CH2:2]1>>CC(C)=C(Cl)[BH:1][NH:3]P(C)CC[CH3:2]
broken B1-H4, C2-N3; formed H4-C2
ΔE = -79 ± 4 kJ/mol, barrier 338 ± 4 kJ/mol

C/C(=C(\C)[SiH:2](C)C)[NH:1]C>>CC(/C(C)=[N:1]/C)=[Si:2](C)C.[H:3][H:4]
broken N1-H3, Si2-H4; formed H3-H4
ΔE = 204 ± 3 kJ/mol, barrier 229 ± 3 kJ/mol

C/C(=C(/[NH:1]C)[CH3:2])[SiH](C)C>>C[C-](C([NH2+:1]C)=[CH2:2])[SiH](C)C
broken C2-H3; formed N1-H3
ΔE = 199 ± 3 kJ/mol, barrier 289 ± 3 kJ/mol

C/C(=C(/[SiH](C)C)[CH3:2])[NH:1]C>>C/C(C([SiH](C)C)=[CH2:2])=[N:1]\C.[H:3][H:4]
broken N1-H3, C2-H4; formed H3-H4
ΔE = 117 ± 3 kJ/mol, barrier 356 ± 3 kJ/mol

C[CH:1]1[CH2:2][O:3][O:4][C:5]1=O>>C[CH2:1][CH:2]=[O:3].O=[C:5]=[O:4]
broken C1-C5, C2-H6, O3-O4; formed C1-H6
ΔE = -281 ± 1 kJ/mol, barrier 143 ± 9 kJ/mol

C[CH:1]1CO[O:2][C:3]1=O>>C[C:1](CO[OH:2])=[C:3]=O
broken C1-H4, O2-C3; formed O2-H4
ΔE = 135 ± 1 kJ/mol, barrier 337 ± 1 kJ/mol

CO[CH2:3][SH+:1]C[OH:2]>>CO[CH2:3][OH+:2]C[SH:1]
broken S1-C3; formed O2-C3
ΔE = 30 ± 2 kJ/mol, barrier 57 ± 2 kJ/mol

C[O:2]C[SH+:1]CO>>C[OH+:2]C[S:1]CO
broken S1-H3; formed H3-O2
ΔE = -32 ± 2 kJ/mol, barrier 102 ± 2 kJ/mol

C[O:3]C[SH+:2][CH2:1]O>>C[O+:3](C[SH:2])[CH2:1]O
broken C1-S2; formed C1-O3
ΔE = 10 ± 2 kJ/mol, barrier 104 ± 2 kJ/mol

COC[SH+:2][CH2:1][OH:3]>>COC[S+:2]=[CH2:1].[OH2:3]
broken C1-O3, S2-H4; formed O3-H4
ΔE = 14 ± 2 kJ/mol, barrier 114 ± 2 kJ/mol